Calculated reactions, lowest barriers found (gas phase, no zero-point energy; products apart; from a machine-learned potential, ±0.02 eV)

C[C@]1(CS)C[C@]1(C)Cl
- C=C(C)C(C)(Cl)CS: energy change -0.37 eV, activation energy 2.00 eV
- C=C1CC1(C)CS.Cl: energy change 1.23 eV, activation energy 2.75 eV
- CC1=CC1(C)CS.Cl: energy change 1.72 eV, activation energy 3.09 eV


CC(C)[Si@H](N[C@@H](C)N)[C@H](C)F
- C/C=N\[Si@@H](C(C)C)[C@H](C)F.N: energy change 0.72 eV, activation energy 2.18 eV